Computed activation energies (gas phase, electronic energies; closed-shell steps only; machine-learned potential)

# NCC(=O)OC(=O)CCF
1. NC=C=O.O=C(O)CCF; barrier 42.2 ± 0.7 kcal/mol
2. C=CC(=O)OC(=O)CN.F; barrier 60.6 ± 0.7 kcal/mol  (loss of hydrogen fluoride)
3. O=C(CCF)OC1(O)CN1; barrier 74.3 ± 0.7 kcal/mol
4. NCC(=O)O/C(O)=C/CF; barrier 78.4 ± 0.7 kcal/mol  ([1,3] hydrogen shift)


# C#CCC(=O)OC(C)=O
1. C#CC=C=O.CC(=O)O; barrier 36.0 ± 0.4 kcal/mol  (loss of acetic acid)
2. C#CCC(=O)O.C=C=O; barrier 39.8 ± 0.4 kcal/mol  (loss of ketene)
3. C=C=CC(C)=O.O=C=O; barrier 49.4 ± 0.4 kcal/mol  (loss of carbon dioxide)
4. CC1OC=C=CC(=O)O1; barrier 67.9 ± 0.5 kcal/mol
5. C#C/C=C(/O)OC(C)=O; barrier 69.2 ± 0.4 kcal/mol  ([1,3] hydrogen shift)
6. CC(=O)Oc1ccco1; barrier 72.0 ± 0.4 kcal/mol
7. C#CCC(=O)OC(=C)O; barrier 76.7 ± 0.4 kcal/mol  ([1,3] hydrogen shift)
8. CC(=O)OC1C=C=CO1; barrier 81.8 ± 0.4 kcal/mol


# C#CCCC(=O)OC(=O)CS
1. C#CCCC(=O)O.O=C=CS; barrier 40.0 ± 0.8 kcal/mol
2. C#CCCC(=O)OC1(O)CS1; barrier 41.8 ± 0.8 kcal/mol
3. O=C1CC=C=CC(O)(CS)O1; barrier 53.3 ± 0.8 kcal/mol
4. C=C1CC1C(=O)OC(=O)CS; barrier 87.0 ± 0.8 kcal/mol
5. O=C(CS)OC1(O)C=C=CC1; barrier 91.8 ± 0.8 kcal/mol


# CN(C)CC(=O)OC(=O)CC#N
1. CN(C)CC(=O)O.N#CC=C=O; barrier 33.3 ± 0.8 kcal/mol
2. CN(C)/C=C(/O)OC(=O)CC#N; barrier 74.7 ± 0.8 kcal/mol  ([1,3] hydrogen shift)
3. [CH2-][NH+](C)CC(=O)OC(=O)CC#N; barrier 83.3 ± 0.9 kcal/mol  ([1,2] hydrogen shift)


# COC(=O)CC(=O)OC(=O)Cc1ccc(Cl)cc1
1. COC(=O)C[C@]12OC(=O)CC3=C[C@H]1C(Cl)=C[C@@H]3O2; barrier 74.2 ± 1.3 kcal/mol


# CC(C)CC(=O)OC(=O)CN(C)C
1. CC(C)CC(=O)O.CN(C)C=C=O; barrier 42.2 ± 0.9 kcal/mol
2. CC(C)C=C=O.CN(C)CC(=O)O; barrier 43.7 ± 0.9 kcal/mol
3. CC(C)CC(=O)O/C(O)=C\N(C)C; barrier 75.9 ± 0.9 kcal/mol  ([1,3] hydrogen shift)


# NC(=O)CC(=O)OC(=O)Cc1ccccc1
1. NC(=O)C[C@]12OC(=O)CC3=C[C@H]1C=C[C@@H]3O2; barrier 72.6 ± 1.2 kcal/mol
2. CC(=O)OC(=O)Cc1ccccc1.N=C=O; barrier 85.1 ± 1.1 kcal/mol  (loss of isocyanic acid)


# CC(=O)OC(=O)C[Si](C)(C)C
1. CC(=O)O.C[Si](C)(C)C=C=O; barrier 36.1 ± 0.8 kcal/mol  (loss of acetic acid)
2. C=C=O.C[Si](C)(C)CC(=O)O; barrier 37.5 ± 0.8 kcal/mol  (loss of ketene)
3. C=C(OC(C)=O)O[Si](C)(C)C; barrier 37.9 ± 0.8 kcal/mol  ([1,3] shift of a group)
4. CC(=O)O/C(O)=C/[Si](C)(C)C; barrier 69.5 ± 0.8 kcal/mol  ([1,3] hydrogen shift)
5. C=C(O)OC(=O)C[Si](C)(C)C; barrier 76.8 ± 0.8 kcal/mol  ([1,3] hydrogen shift)